Lowest calculated barriers found (electronic energies, gas phase; reactants and products apart; closed-shell steps only)

Start: C[C@H](N)S[C@H](O)CO
* CC=N.OCC(O)S, barrier 45.5 ± 0.6 kcal/mol   ΔE = +21.1 ± 0.6 kcal/mol
* C=CN.OCC(O)S, barrier 50.3 ± 0.6 kcal/mol   ΔE = +24.1 ± 0.6 kcal/mol
* CC(N)S.O=CCO, barrier 52.2 ± 0.6 kcal/mol   ΔE = +17.0 ± 0.6 kcal/mol
* C=CSC(O)CO.N, barrier 75.7 ± 0.6 kcal/mol   ΔE = +20.4 ± 0.6 kcal/mol  (loss of ammonia)
* CC(N)S/C=C/O.O, barrier 76.4 ± 0.6 kcal/mol   ΔE = +14.7 ± 0.6 kcal/mol  (loss of water)
* C=C(O)SC(C)N.O, barrier 78.8 ± 0.6 kcal/mol   ΔE = +13.2 ± 0.6 kcal/mol  (loss of water)

Start: CN1PC1O.O=CCSCF
* CN1C(O)P1OCCSCF, barrier 33.4 ± 0.8 kcal/mol   ΔE = -28.8 ± 0.8 kcal/mol  (addition)
* CN1[C@H](O)P1[C@H](O)CSCF, barrier 39.2 ± 0.8 kcal/mol   ΔE = -15.1 ± 0.8 kcal/mol  (addition)

Start: NCNCC1=C(F)CC(=O)C1
* C=N.NCC1=C(F)CC(=O)C1, barrier 58.2 ± 0.8 kcal/mol   ΔE = +19.1 ± 0.8 kcal/mol
* C=NCC1=C(F)CC(=O)C1.N, barrier 58.3 ± 0.8 kcal/mol   ΔE = +12.9 ± 0.8 kcal/mol  (loss of ammonia)
* C=C(F)/C(=C\C=O)CNCN, barrier 71.5 ± 0.8 kcal/mol   ΔE = +21.6 ± 0.8 kcal/mol
* C=C(CNCN)/C(F)=C\C=O, barrier 73.9 ± 0.8 kcal/mol   ΔE = +21.0 ± 0.8 kcal/mol
* C/C1=C(/F)CC(=O)NCNC1, barrier 80.7 ± 0.8 kcal/mol   ΔE = +1.4 ± 0.8 kcal/mol

Start: CN(N)[C@@]1(F)C[C@@H](C)C1
* C=N[C@@]1(F)C[C@@H](C)C1.N, barrier 74.0 ± 0.6 kcal/mol   ΔE = -6.8 ± 0.6 kcal/mol  (loss of ammonia)
* CN=N.C[C@@H]1C[C@@H](F)C1, barrier 76.7 ± 2.1 kcal/mol   ΔE = +22.3 ± 0.6 kcal/mol